Calculated barriers (gas phase, electronic energies; closed-shell steps only; from a machine-learned potential)

# NCC1CCC1(F)F

| product | barrier (kJ/mol) |
|---|---|
| C=C1CCC1(F)F.N | 277 ± 2 |
| F.NCC1CC=C1F | 294 ± 2 |
| F.NCC1=C(F)CC1 | 296 ± 2 |
| C=C(F)F.C=CCN | 310 ± 9 |
| C=N.FC1(F)CCC1 | 445 ± 3 |